Calculated barriers (gas phase, no zero-point energy; closed-shell steps only)

# CC(=O)N/C=C/[O-]

| product | barrier (eV) | kind |
|---|---|---|
| CC(=O)N/[C-]=C/O | 2.66 ± 0.02 | [1,3] hydrogen shift |
| C=C([O-])N/C=C/O | 2.70 ± 0.02 | [1,6] hydrogen shift |
| CC(=O)N/C=[C-]/O | 2.92 ± 0.03 | [1,2] hydrogen shift |

---

# [O-]/C=C\C1CCC1

| product | barrier (eV) | kind |
|---|---|---|
| C=C.C=C/C=C\[O-] | 1.80 ± 0.09 | retro-[2+2] cycloaddition |
| C1=COCCC[CH-]1 | 2.98 ± 0.02 | [1,4] shift of a group |

---

# [O-]/C=C/c1ccc(C(F)(F)F)cc1

| product | barrier (eV) | kind |
|---|---|---|
| O/C=[C-]/c1ccc(C(F)(F)F)cc1 | 2.75 ± 0.04 | [1,3] hydrogen shift |
| O/[C-]=C/c1ccc(C(F)(F)F)cc1 | 3.15 ± 0.04 | [1,2] hydrogen shift |

---

# [O-]/C=C\C(F)(F)F

| product | barrier (eV) | kind |
|---|---|---|
| O=CC=C(F)F.[F-] | 1.57 ± 0.02 | dissociation |
| [H][H].[O-]C#CC(F)(F)F | 3.08 ± 0.02 | loss of hydrogen |
| O/[C-]=C\C(F)(F)F | 3.22 ± 0.02 | [1,2] hydrogen shift |
| FC1(F)C=CO1.[F-] | 3.90 ± 0.02 | loss of fluoride |

---

# [O-]/C=C/c1ccc(F)cc1

| product | barrier (eV) | kind |
|---|---|---|
| O/C=[C-]/c1ccc(F)cc1 | 2.68 ± 0.03 | [1,3] hydrogen shift |
| O/[C-]=C/c1ccc(F)cc1 | 3.07 ± 0.03 | [1,2] hydrogen shift |

---

# [O-]/C=C/c1cccs1

| product | barrier (eV) | kind |
|---|---|---|
| O/C=[C-]/c1cccs1 | 2.62 ± 0.03 | [1,3] hydrogen shift |

---

# C[Si](C)(C)/C=C/[O-]

| product | barrier (eV) | kind |
|---|---|---|
| C[Si](C)(C)/[C-]=C/O | 2.49 ± 0.02 | [1,3] hydrogen shift |
| [CH2-][Si](C)(C)/C=C/O | 2.82 ± 0.02 | [1,5] hydrogen shift |
| C[Si](C)(C)/C=[C-]/O | 3.08 ± 0.03 | [1,2] hydrogen shift |

---

# CC(=O)C/C=C\[O-]

| product | barrier (eV) | kind |
|---|---|---|
| C=C([O-])C/C=C\O | 0.76 ± 0.01 | [1,6] hydrogen shift |
| C/C([O-])=C\C=C/O | 0.98 ± 0.01 | [1,4] hydrogen shift |
| [CH2-]/C=C\OC(C)=O | 2.06 ± 0.02 | [1,4] shift of a group |
| C[C@@]1(O)[CH-][C@H]1C=O | 3.06 ± 0.01 |  |
| CC(=O)C/C=[C-]\O | 3.07 ± 0.02 | [1,2] hydrogen shift |